Ring closure (ring of 4), calculated (gas phase, electronic energies; closed-shell steps only; ±0.6 kcal/mol)

reaction energy in kcal/mol
C=C=C(F)C(=C)N | C=C1CC(N)=C1F | -9.6
C=C(/C=N/C(=C)CC)CO | C=C(CO)C1CC(CC)=N1 | 7.0
C=C(C1=COC1)C(CC)OC | CC[C@H](OC)C1=C2CO[C@@H]2C1 | 36.5
C=C(N)C(=C)SCF | NC1=C(SCF)CC1 | 3.7
C=C1SC(C)CC1=N | CC1CC2=C(CN2)S1 | 34.3
O=NC1=COCN=C1 | C1=NCOC2ON=C12 | 14.8
S=C/C=C\C=S | S=CC1C=CS1 | 6.8
C=C(/C=C(\F)OC)CCNO | COC1(F)C=C(CCNO)C1 | 3.8
C=C=C(OC)/C(F)=C/N | C=C1C(OC)=C(F)C1N | -3.5
C=C(/N=C/Br)N(C)C | CN(C)C1=NC(Br)C1 | -7.1
CC(=O)OC#CC#CBr | CC(=O)OC1=C=C=C1Br | 54.2
C=C(/N=C/Br)N(C)C | C=C1[N-]C(Br)[N+]1(C)C | 32.5